Reactions found by calculation (gas phase, no zero-point energy; relative to separate molecules; products apart, ions in contact)

C[Si:2](C)(Cl)[CH2:1]OC(F)(F)F.O[CH:4]=[CH2:3] → C[Si:2](C)(Cl)[CH2:3][CH:4](O)[CH2:1]OC(F)(F)F (two become one): broken C1-Si2; formed C1-C4, Si2-C3; ΔE -28.1 ± 0.9 kcal/mol, Ea = 51.9 ± 0.9 kcal/mol

C[Si](C)(Cl)[CH2:1][O:2]C(F)(F)F.OC=[CH2:3] → C[Si](C)(Cl)[CH2:1]/[CH:3]=C\O.FC(F)(F)[OH:2] (exchange): broken C1-O2, C3-H4; formed C1-C3, O2-H4; ΔE -15.1 ± 0.9 kcal/mol, Ea = 68.2 ± 1.0 kcal/mol

C[Si:1](Cl)(COC(F)(F)F)[CH3:2].OC=[CH2:3] → C[Si:1](Cl)(COC(F)(F)F)/[CH:3]=C/O.[CH4:2] (exchange): broken Si1-C2, C3-H4; formed Si1-C3, C2-H4; ΔE -4.1 ± 0.9 kcal/mol, Ea = 80.4 ± 0.9 kcal/mol

C[Si](Cl)(COC(F)(F)F)[CH3:1].O[CH:3]=[CH2:2] → C[Si@@](Cl)(COC(F)(F)F)[CH2:1][C@H:3](O)[CH3:2] (addition): broken C1-H4; formed C1-C3, H4-C2; ΔE -19.9 ± 0.9 kcal/mol, Ea = 87.1 ± 0.9 kcal/mol

C[Si](C)(Cl)[CH2:1]OC(F)(F)F.O[CH:3]=[CH2:2] → C[Si](C)(Cl)[CH:1](OC(F)(F)F)[CH2:2][CH2:3]O (addition): broken C1-H4; formed C1-C2, H4-C3; ΔE -18.5 ± 0.9 kcal/mol, Ea = 97.1 ± 0.9 kcal/mol

C(=[CH2:3])[OH:4].C[Si](C)(Cl)C[C:1](C)=[O:2] → C[Si](C)(Cl)C[C:1](C)([OH:2])[CH2:3]C=[O:4] (addition): broken O4-H5; formed C1-C3, O2-H5; ΔE -17.1 ± 0.8 kcal/mol, Ea = 19.3 ± 0.8 kcal/mol

C[Si](C)(Cl)CC([CH3:1])=[O:2].O[CH:4]=[CH2:3] → C[Si](C)(Cl)CC(=[CH2:1])[O:2][CH2:3][CH2:4]O (addition): broken C1-H5; formed O2-C3, H5-C4; ΔE +0.1 ± 0.8 kcal/mol, Ea = 50.2 ± 0.8 kcal/mol

C(=[CH2:3])[OH:4].C[Si](C)(Cl)C[C:1](C)=[O:2] → C[Si](C)(Cl)C[CH:1](C)[O:2][CH2:3]C=[O:4] (addition): broken O4-H5; formed C1-H5, O2-C3; ΔE -2.1 ± 0.8 kcal/mol, Ea = 53.9 ± 0.8 kcal/mol

C=[CH:3][OH:4].CC(=O)[CH2:1][Si:2](C)(C)Cl → C=[CH:3][CH2:1]C(C)=O.C[Si:2](C)(Cl)[OH:4] (exchange): broken C1-Si2, C3-O4; formed C1-C3, Si2-O4; ΔE -29.7 ± 0.8 kcal/mol, Ea = 76.0 ± 0.8 kcal/mol

CC(=O)[CH2:1][Si](C)(C)Cl.O[CH:3]=[CH2:2] → CC(=O)[CH:1]([Si](C)(C)Cl)[CH2:2][CH2:3]O (addition): broken C1-H4; formed C1-C2, H4-C3; ΔE -18.4 ± 0.8 kcal/mol, Ea = 85.0 ± 0.8 kcal/mol

CC(=O)C[Si](C)(Cl)[CH3:1].O[CH:3]=[CH2:2] → CC(=O)C[Si@@](C)(Cl)[CH2:1][C@H:3](O)[CH3:2] (addition): broken C1-H4; formed C1-C3, H4-C2; ΔE -20.9 ± 0.8 kcal/mol, Ea = 87.2 ± 0.8 kcal/mol

C[Si:1](C)(C[SiH3])[Cl:2].[OH2:3] → C[Si:1](C)(C[SiH3])[OH:3].[ClH:2] (exchange): broken Si1-Cl2, O3-H4; formed Si1-O3, Cl2-H4; ΔE +3.2 ± 0.5 kcal/mol, Ea = 23.4 ± 0.5 kcal/mol

C[Si](C)(Cl)C[SiH3:1].[OH2:2] → C[Si](C)(Cl)C[SiH2:1][OH:2].[H:3][H:4] (exchange): broken Si1-H3, O2-H4; formed Si1-O2, H3-H4; ΔE -19.3 ± 0.5 kcal/mol, Ea = 36.6 ± 0.5 kcal/mol

C[Si:2](C)(Cl)[CH2:1][SiH3].[OH2:3] → C[Si:2](C)(Cl)[OH:3].[SiH3][CH3:1] (exchange): broken C1-Si2, O3-H4; formed C1-H4, Si2-O3; ΔE -23.0 ± 0.5 kcal/mol, Ea = 43.2 ± 0.5 kcal/mol

C[Si:1](Cl)(C[SiH3])[CH3:2].[OH2:3] → C[Si:1](Cl)(C[SiH3])[OH:3].[CH4:2] (exchange): broken Si1-C2, O3-H4; formed Si1-O3, C2-H4; ΔE -25.8 ± 0.5 kcal/mol, Ea = 44.1 ± 0.5 kcal/mol

C[Si:1](C)(CF)[Cl:2].[OH2:3] → C[Si:1](C)(CF)[OH:3].[ClH:2] (exchange): broken Si1-Cl2, O3-H4; formed Si1-O3, Cl2-H4; ΔE +2.8 ± 0.5 kcal/mol, Ea = 22.3 ± 0.5 kcal/mol

C[Si:1](Cl)(CF)[CH3:2].[OH2:3] → C[Si:1](Cl)(CF)[OH:3].[CH4:2] (exchange): broken Si1-C2, O3-H4; formed Si1-O3, C2-H4; ΔE -24.9 ± 0.5 kcal/mol, Ea = 42.2 ± 0.5 kcal/mol

C[Si:2](C)(Cl)[CH2:1]F.[OH2:3] → C[Si:2](C)(Cl)[OH:3].F[CH3:1] (exchange): broken C1-Si2, O3-H4; formed C1-H4, Si2-O3; ΔE -29.2 ± 0.5 kcal/mol, Ea = 46.8 ± 0.5 kcal/mol

C[Si:2](C)(Cl)[CH2:1]Cl.[OH2:3] → C[Si:2](C)(Cl)[OH:3].Cl[CH3:1] (exchange): broken C1-Si2, O3-H4; formed C1-H4, Si2-O3; ΔE -25.3 ± 0.5 kcal/mol, Ea = 47.1 ± 0.5 kcal/mol

CS(=O)C[Si:1](C)(Cl)[CH3:2].[OH2:3] → CS(=O)C[Si:1](C)(Cl)[OH:3].[CH4:2] (exchange): broken Si1-C2, O3-H4; formed Si1-O3, C2-H4; ΔE -28.7 ± 0.6 kcal/mol, Ea = 54.3 ± 0.6 kcal/mol

C[Si:1](C)(C)[Cl:2].[OH2:3] → C[Si:1](C)(C)[OH:3].[ClH:2] (exchange): broken Si1-Cl2, O3-H4; formed Si1-O3, Cl2-H4; ΔE +3.7 ± 0.4 kcal/mol, Ea = 25.0 ± 0.4 kcal/mol

C[Si:1](C)(Cl)[CH3:2].[OH2:3] → C[Si:1](C)(Cl)[OH:3].[CH4:2] (exchange): broken Si1-C2, O3-H4; formed Si1-O3, C2-H4; ΔE -26.0 ± 0.4 kcal/mol, Ea = 44.9 ± 0.4 kcal/mol

C#C[CH2:1][Si:2](C)(C)Cl.[OH2:3] → C#C[CH3:1].C[Si:2](C)(Cl)[OH:3] (exchange): broken C1-Si2, O3-H4; formed C1-H4, Si2-O3; ΔE -24.3 ± 0.6 kcal/mol, Ea = 41.8 ± 0.6 kcal/mol

C#CC[Si:1](C)(Cl)[CH3:2].[OH2:3] → C#CC[Si:1](C)(Cl)[OH:3].[CH4:2] (exchange): broken Si1-C2, O3-H4; formed Si1-O3, C2-H4; ΔE -25.6 ± 0.6 kcal/mol, Ea = 45.9 ± 0.6 kcal/mol

C[Si](C)(Cl)C[C:1]#[CH:2].[OH2:3] → C[Si](C)(Cl)C[C:1](=[CH2:2])[OH:3] (addition): broken O3-H4; formed C1-O3, C2-H4; ΔE -29.6 ± 0.6 kcal/mol, Ea = 54.5 ± 0.6 kcal/mol

C[Si](C)(Cl)C[C:1]#[CH:2].[OH2:3] → C[Si](C)(Cl)C/[CH:1]=[CH:2]/[OH:3] (addition): broken O3-H4; formed C1-H4, C2-O3; ΔE -24.8 ± 0.6 kcal/mol, Ea = 58.4 ± 0.6 kcal/mol

CC(NC[Si:1](C)(C)[Cl:2])=[O:3].[OH2:4] → C/C(=[NH+]/C[Si:1](C)(C)[OH:4])[OH:3].[Cl-:2] (exchange): broken Si1-Cl2, O4-H5; formed Si1-O4, O3-H5; ΔE +3.5 ± 0.7 kcal/mol, Ea = 11.9 ± 0.7 kcal/mol

C[Si](C)(Cl)CN[C:1](=O)[CH3:2].[OH2:3] → C[Si](C)(Cl)CN[C:1](=O)[OH:3].[CH4:2] (exchange): broken C1-C2, O3-H4; formed C1-O3, C2-H4; ΔE -3.5 ± 0.7 kcal/mol, Ea = 93.6 ± 0.7 kcal/mol

CC(C)C[Si:1](C)(C)[Cl:2].[OH2:3] → CC(C)C[Si:1](C)(C)[OH:3].[ClH:2] (exchange): broken Si1-Cl2, O3-H4; formed Si1-O3, Cl2-H4; ΔE +3.9 ± 0.6 kcal/mol, Ea = 27.3 ± 0.6 kcal/mol

CC(C)[CH2:1][Si:2](C)(C)Cl.[OH2:3] → CC(C)[CH3:1].C[Si:2](C)(Cl)[OH:3] (exchange): broken C1-Si2, O3-H4; formed C1-H4, Si2-O3; ΔE -26.9 ± 0.6 kcal/mol, Ea = 51.4 ± 0.6 kcal/mol

CC(C)C[Si:1](Cl)([CH3:2])[CH3:3].[OH2:4] → CC(C)C[Si:1](Cl)([CH2-:2])[OH2+:4].[CH4:3] (exchange): broken Si1-C3, C2-H5; formed Si1-O4, C3-H5; ΔE +49.6 ± 0.6 kcal/mol, Ea = 91.4 ± 0.6 kcal/mol

C[Si:1](Cl)(CC(F)F)[CH3:2].[OH2:3] → C[Si:1](Cl)(CC(F)F)[OH:3].[CH4:2] (exchange): broken Si1-C2, O3-H4; formed Si1-O3, C2-H4; ΔE -25.6 ± 0.6 kcal/mol, Ea = 46.5 ± 0.6 kcal/mol

C[Si:2](C)(Cl)[CH2:1]C(F)F.[OH2:3] → C[Si:2](C)(Cl)[OH:3].FC(F)[CH3:1] (exchange): broken C1-Si2, O3-H4; formed C1-H4, Si2-O3; ΔE -26.0 ± 0.6 kcal/mol, Ea = 50.5 ± 0.6 kcal/mol

CC[Si:1](C)(C)[Cl:2].[OH2:3] → CC[Si:1](C)(C)[OH:3].[ClH:2] (exchange): broken Si1-Cl2, O3-H4; formed Si1-O3, Cl2-H4; ΔE +4.1 ± 0.5 kcal/mol, Ea = 25.1 ± 0.5 kcal/mol

CC[Si:1](C)(Cl)[CH3:2].[OH2:3] → CC[Si:1](C)(Cl)[OH:3].[CH4:2] (exchange): broken Si1-C2, O3-H4; formed Si1-O3, C2-H4; ΔE -26.0 ± 0.5 kcal/mol, Ea = 45.5 ± 0.5 kcal/mol

C[CH2:1][Si:2](C)(C)Cl.[OH2:3] → C[CH3:1].C[Si:2](C)(Cl)[OH:3] (exchange): broken C1-Si2, O3-H4; formed C1-H4, Si2-O3; ΔE -26.3 ± 0.5 kcal/mol, Ea = 46.2 ± 0.5 kcal/mol